Dissociation: 6 computed examples (electronic energies, gas phase; products in contact; closed-shell steps only; from a machine-learned potential)

(barrier, reaction energy; kJ/mol)
COC(CF)/N=N/CN>>C=[NH2+].COC(CF)N=[N-]  222 ± 9  +216 ± 9
CNC1=C(CCl)C(Cl)CCC1>>C=C1/C(=[NH+]/C)CCCC1Cl.[Cl-]  71 ± 3  +46 ± 3
C=C(C#CC(O)SN)CC>>C=C(C#CC=[OH+])CC.N[S-]  194 ± 9  +169 ± 9
CC1=C(Br)NCCO1>>CC1=C=[NH+]CCO1.[Br-]  231 ± 2  +197 ± 2
C=C=CC(N)(Br)C=N>>C=C=CC(=[NH2+])C=N.[Br-]  73 ± 2  +20 ± 2
CON=C=C(CN)N=O>>C[O-].N#CC(CN)=[N+]=O  89 ± 9  -1 ± 9